Calculated reactions, lowest barriers found (gas phase, no zero-point energy; relative to separate molecules; ±0.6 kcal/mol)

{"reactant": "F.O=Cc1ccco1", "reactions_kcal_mol": [{"product": "O/C=C1/OC=CC1F", "barrier": 32.6, "reaction_energy": 16.1, "type": "addition"}, {"product": "OC(F)c1ccco1", "barrier": 34.4, "reaction_energy": -6.5, "type": "addition"}, {"product": "O=CC1=CCC(F)O1", "barrier": 51.4, "reaction_energy": 0.2, "type": "addition"}, {"product": "O=CC1(F)CC=CO1", "barrier": 52.8, "reaction_energy": 3.1, "type": "addition"}, {"product": "O=C[C@H]1OC=C[C@@H]1F", "barrier": 55.0, "reaction_energy": 8.6, "type": "addition"}, {"product": "O=C[C@H]1C=C[C@H](F)O1", "barrier": 56.5, "reaction_energy": 4.3, "type": "addition"}]}